Calculated reactions (gas phase, electronic energies; products apart; from a machine-learned potential, ±0.8 kcal/mol)

C/C=C/N1N=CCC[C:1]1([CH3:2])[F:3]>>C/C=C/N1N=CCC[C:1]1=[CH2:2].[FH:3]
broken C1-F3, C2-H4; formed F3-H4
Ea = 44.2 kcal/mol; ΔE 16.8 kcal/mol

C/[CH:1]=C/[N:2]1N=CCC[C:3]1(F)[CH3:4]>>C[CH2:1]/C=[N:2]\N=C/CC[C:3](F)=[CH2:4]
broken N2-C3, C4-H5; formed C1-H5
Ea = 62.6 kcal/mol; ΔE 19.4 kcal/mol

C/C=C/[N:1]1N=C[CH2:2][CH2:3][C:4]1(C)F>>C/C=C/[N:1]=N/C=[CH2:2].C[C:4](F)=[CH2:3]
broken N1-C4, C2-C3
Ea = 68.0 kcal/mol; ΔE 43.3 kcal/mol

C/[CH:1]=C/[N:2]1N=CC[CH2:3][C:4]1(C)F>>C[CH2:1]/C=[N:2]\N=C/C/[CH:3]=[C:4](/C)F
broken N2-C4, C3-H5; formed C1-H5
Ea = 72.4 kcal/mol; ΔE 17.4 kcal/mol

C/C=C/[N:1]1N=CC[CH2:2]C1(C)F>>C/C=C/[NH+:1]1N=CC[CH-:2]C1(C)F
broken C2-H3; formed N1-H3
Ea = 81.2 kcal/mol; ΔE 78.2 kcal/mol

CC1(F)CCC=[N:3][N:2]1/C=C/[CH3:1]>>CC(F)(CCC=[NH:3])/[N:2]=C/C=[CH2:1]
broken C1-H4, N2-N3; formed N3-H4
Ea = 81.8 kcal/mol; ΔE -3.5 kcal/mol

* * *

BC(SN=[CH2:2])=[CH2:1]>>[BH2-]=C1[S+]=N[CH2:2][CH2:1]1
formed C1-C2
Ea = 31.7 kcal/mol; ΔE -8.1 kcal/mol

C([BH2:1])(=[CH2:2])[S:3][N:4]=[CH2:5]>>C1([CH3:2])=[S+:3][BH2-:1]1.[N:4]#[CH:5]
broken S3-N4, C5-H6; formed B1-S3, C2-H6
Ea = 35.9 kcal/mol; ΔE -8.0 kcal/mol

C=N[S:4][C:2]([BH2:1])=[CH2:3]>>C=N[S+:4]1[BH-:1]2[CH:2]1[CH2:3]2
broken B1-H5; formed B1-C3, B1-S4, C2-H5
Ea = 37.8 kcal/mol; ΔE 2.8 kcal/mol

BC(S[N:2]=C)=[CH2:1]>>[BH2-]=C1S[N+:2](=C)[CH2:1]1
formed C1-N2
Ea = 43.9 kcal/mol; ΔE 35.4 kcal/mol